Calculated reaction energies (electronic energies, gas phase; reactants and products apart; closed-shell steps only; from a machine-learned potential, ±0.6 kcal/mol)

{"reactant": "CS/C(=C\\OC(N)S)C(=O)Cl", "reactions_kcal_mol": [{"product": "CSC(C=O)C(=O)Cl.NC=S", "reaction_energy": 0}, {"product": "CS/C(=C\\OC([NH3+])[S-])C(=O)Cl", "reaction_energy": 18, "type": "[1,3] hydrogen shift"}, {"product": "CS/C(=C\\O)C(=O)Cl.NC=S", "reaction_energy": -5}, {"product": "CS/C(=C\\OC=N)C(=O)Cl.S", "reaction_energy": 13, "type": "loss of hydrogen sulfide"}]}
{"reactant": "NP1[C@H](O)[C@@]2(N)C[C@@H]12", "reactions_kcal_mol": [{"product": "N=C1CCP(N)C1O", "reaction_energy": -24}, {"product": "N=PC(O)C1(N)CC1", "reaction_energy": 7}]}
{"reactant": "CC#CC#CC#CF", "reactions_kcal_mol": [{"product": "CC1=C=C=C=C=C1F", "reaction_energy": 31, "type": "ring closure (ring of 6)"}, {"product": "C=C=C=C=CC#CF", "reaction_energy": 14, "type": "[1,5] hydrogen shift"}]}
{"reactant": "COC[C@H](N)[C@@H](C)Cl", "reactions_kcal_mol": [{"product": "C=CC(N)COC.Cl", "reaction_energy": 21, "type": "loss of hydrogen chloride"}, {"product": "C/C=C(\\N)COC.Cl", "reaction_energy": 15, "type": "loss of hydrogen chloride"}, {"product": "COC[C@@H](C)[C@H](N)Cl", "reaction_energy": -3}, {"product": "COC/C=C(/C)Cl.N", "reaction_energy": 16, "type": "loss of ammonia"}, {"product": "CO[CH-][C@H]([NH3+])[C@@H](C)Cl", "reaction_energy": 68, "type": "[1,3] hydrogen shift"}]}
{"reactant": "CC1CCN1S.O=CC(F)Br", "reactions_kcal_mol": [{"product": "C[C@H]1CCN1S[C@@H](O)[C@@H](F)Br", "reaction_energy": -21, "type": "addition"}, {"product": "C[C@H]1CCN1SOC[C@@H](F)Br", "reaction_energy": -11, "type": "addition"}]}
{"reactant": "CCP(Cl)ON.O=C1CSNS1", "reactions_kcal_mol": [{"product": "NOP(Cl)CCC(=O)CSNS", "reaction_energy": -3}, {"product": "C[C@H](P(Cl)ON)[C@]1(O)CSNS1", "reaction_energy": -2, "type": "addition"}]}